Calculated reactions and barriers (gas phase, electronic energies; products apart; closed-shell steps only)

C/N=C(\Cl)[N:1](C)[CH:2](CP)[OH:3] → C/N=C(\Cl)[NH:1]C.PC[CH:2]=[O:3] (fragmentation): broken N1–C2, O3–H4; formed N1–H4; ΔE 11 ± 1 kcal/mol, barrier 51 ± 1 kcal/mol

C/N=C(\Cl)N(C)[CH:1]([OH:2])[CH2:3]P → C/N=C(\Cl)N(C)[CH:1]=[O:2].P[CH3:3] (fragmentation): broken C1–C3, O2–H4; formed C3–H4; ΔE 4 ± 1 kcal/mol, barrier 79 ± 1 kcal/mol

CS/[CH:1]=C(\C1CC1)[SH:2] → CS[CH2:1]C(C1CC1)=[S:2] ([1,3] hydrogen shift): broken S2–H3; formed C1–H3; ΔE -7 ± 1 kcal/mol, barrier 54 ± 1 kcal/mol

CS/[CH:3]=C(/S)[CH:2]1C[CH2:1]1 → CS[CH:3]1C(S)=[CH:2]C[CH2:1]1 ([1,3] shift of a group): broken C1–C2; formed C1–C3; ΔE -27 ± 1 kcal/mol, barrier 55 ± 2 kcal/mol

N[C:1]1([Br:2])CCS[BH:3]C1 → [NH2+]=[C:1]1CCS[BH-:3]([Br:2])C1 (rearrangement): broken C1–Br2; formed Br2–B3; ΔE -3 ± 1 kcal/mol, barrier 10 ± 1 kcal/mol

N[C:1]1([Br:2])CCSB[CH2:3]1 → N[C:1]1=[CH:3]BSCC1.[BrH:2] (loss of hydrogen bromide): broken C1–Br2, C3–H4; formed Br2–H4; ΔE 14 ± 1 kcal/mol, barrier 17 ± 1 kcal/mol

N[C:1]1([Br:2])CBSC[CH2:3]1 → N[C:1]1=[CH:3]CSBC1.[BrH:2] (loss of hydrogen bromide): broken C1–Br2, C3–H4; formed Br2–H4; ΔE 22 ± 1 kcal/mol, barrier 22 ± 1 kcal/mol

NC1(Br)C[BH:1][S:2][CH2:3]C1 → NC(Br)(C[BH2:1])C[CH:3]=[S:2] (rearrangement): broken B1–S2, C3–H4; formed B1–H4; ΔE 55 ± 1 kcal/mol, barrier 60 ± 1 kcal/mol

NC1(Br)C[BH:1][S:2][CH2:3]C1 → NC(Br)(C[B:1]=[S:2])C[CH3:3] (rearrangement): broken B1–H4, S2–C3; formed C3–H4; ΔE -1 ± 1 kcal/mol, barrier 73 ± 2 kcal/mol

CC(C)([CH:2](C)[NH:1]C)[SH:3] → CC1(C)[CH:2](C)[S:3]1.C[NH2:1] (loss of methylamine): broken N1–C2, S3–H4; formed N1–H4, C2–S3; ΔE 13 ± 1 kcal/mol, barrier 56 ± 1 kcal/mol

CNC(C)[C:1](C)([CH3:2])[SH:3] → CNC(C)[C:1](C)=[CH2:2].[SH2:3] (loss of hydrogen sulfide): broken C1–S3, C2–H4; formed S3–H4; ΔE 21 ± 1 kcal/mol, barrier 72 ± 1 kcal/mol

CC(C)(S)[CH:2]([NH:1]C)[CH3:3] → CC(C)(S)[CH:2]=[CH2:3].C[NH2:1] (loss of methylamine): broken N1–C2, C3–H4; formed N1–H4; ΔE 20 ± 1 kcal/mol, barrier 73 ± 1 kcal/mol

C[NH:1][CH:2](C)[C:3](C)(C)S → C/[N:1]=[CH:2]/C.C[CH:3](C)S (fragmentation): broken N1–H4, C2–C3; formed C3–H4; ΔE 16 ± 1 kcal/mol, barrier 101 ± 1 kcal/mol